Isomers by computed energy, kJ/mol (gas phase, no zero-point energy; best shapes found)

C/C=C1/C(=O)NC1(F)CC  0
C=C[C@@H]1C(=O)N[C@]1(F)CC  2 ± 3
C=C[C@@H]1C(=O)N[C@@]1(F)CC  2 ± 3
C=CC(=C=O)C(N)(F)CC  49 ± 3
CCC(N)(F)C1=CCC1=O  53 ± 3
C=C[C@@]1(C=O)CC[C@@]1(N)F  77 ± 3

---

CC(Cl)/C(=C/ON)ON=O  0
CC(Cl)c1co[nH]n(O)o1  78 ± 3
CC(Cl)/C(=C/[O-])O[N+](=N)O  163 ± 9

---

N=CCC/C=C/c1cccs1  0
C=CNC(C=C)c1cccs1  46 ± 3
C=CN[C@]1(C=C)[C@@H]2C=CS[C@@H]21  132 ± 3
C=C[C@@H]1NC=C[C@@H]2C=C[C@@H]1S2  359 ± 3

---

CC=C=C/C(OC)=C(\C)C=O  0
CC=C=C=C(OC)C(C)C=O  39 ± 2
CO[C@@H]1C#C[C@H](C)C(=O)[C@@H]1C  84 ± 2
CO[C@@]12C#C[C@H](C)[C@@H](O1)[C@@H]2C  204 ± 2
CO[C@@]12C#C[C@H](C)O[C@@H]1[C@@H]2C  216 ± 3

---

C=C1CNCC1CCO  0
C=CCC(C=N)CCO  25 ± 3
C=CC/N=C/CCCO  31 ± 3
C=CCN/C=C/CCO  51 ± 3
CC1CN1/C=C/CCO  99 ± 3

---

CCC(O)(S)C(F)(F)SC  0
CSC(F)(F)C(C)(S)CO  3 ± 3
CSC(F)(F)C(CO)CS  18 ± 3